Calculated reactions, lowest barriers found (gas phase, no zero-point energy; relative to separate molecules; products apart, ions in contact; closed-shell steps only; machine-learned potential)

product, reaction energy, barrier (kcal/mol)

**CN(/C=C/O)NC1CC1**
C/N=C/C(O)CCC=N	-47.1 ± 0.6	43.6 ± 0.6
CC/C=N/N(C)/C=C/O	-19.2 ± 0.6	60.8 ± 0.6
**O=C(O)CC(=O)/C=C(/[O-])CCO**
O=C(/C=C(\[O-])O)CC(=O)CCO	-0.8 ± 0.5	63.6 ± 0.5  ([1,3] hydrogen shift)
O=C(O)CC(=O)C/C([O-])=C/CO	16.2 ± 0.5	71.2 ± 0.5  ([1,3] hydrogen shift)
C/C([O-])=C\C(=O)CC(=O)O.C=O	17.6 ± 0.5	91.8 ± 0.5  (loss of formaldehyde)
**CC1(C)BSC1.COC(O)(Cl)Cl**
COC(Cl)(Cl)OB1SCC1(C)C.[H][H]	-23.3 ± 0.8	32.5 ± 0.8
CC(C)CSBCOC(O)(Cl)Cl	-20.7 ± 0.8	45.2 ± 0.8
**C=C1OC=C1C.N[C@@]1(F)C[C@@H]1Cl**
C=C1OC[C@@]1(C)[C@H]1[C@H](Cl)[C@]1(N)F	-32.1 ± 0.8	57.6 ± 2.2  (addition)
**C/C(N)=C(\N)O.CS/C(S)=C/Cl**
CC([NH3+])C(N)=O.CS/C([S-])=C/Cl	-23.2 ± 0.8	2.9 ± 0.9
CS[C@@H](S)[C@H](Cl)[C@](C)(N)C(N)=O	-41.5 ± 0.8	20.3 ± 0.9  (addition)
CS[C@@](S)(CCl)[C@@](N)(O)C(C)=N	-21.1 ± 0.8	25.1 ± 0.8  (addition)
CS[C-](CCl)[SH+]C(C)(N)C(N)=O	4.0 ± 0.9	49.3 ± 2.2  (addition)
C/C(N)=C(\[NH-])O.C/[S+]=C(\S)CCl	29.9 ± 2.2	55.9 ± 2.2  (hydrogen transfer between molecules)
**C/C=N/C=C(/N)C(N)F**
C/C=N/C=C(/N)C=N.F	10.4 ± 0.6	40.6 ± 0.6  (loss of hydrogen fluoride)
C/C=N/C[C@@]1(N)N[C@@H]1F	24.4 ± 0.6	73.0 ± 0.7
**C[C@@H]1NCO[C@@H](S)C1=O**
CC(NCO)C(=O)C=S	11.5 ± 0.7	39.1 ± 0.6
C[C@@H]1NCO[C@H]2S[C@@]12O	7.2 ± 0.6	39.8 ± 0.6
C=N[C@@H](C)C(=O)[C@@H](O)S	8.3 ± 0.6	56.5 ± 0.6
C[C@@H]1N2CO[C@@H](S)[C@@]12O	19.3 ± 0.6	67.8 ± 0.6
CC(NC=O)/C(O)=C/S	-12.6 ± 0.7	69.2 ± 0.7
CC1NCOC(S)=C1O	4.1 ± 0.6	70.2 ± 0.6  ([1,3] hydrogen shift)
**C=CC(=O)N(C)NC(C)S**
C=C[C@@]1(O)S[C@@H](C)NN1C	4.5 ± 0.7	32.5 ± 0.7
C=CC(=O)N(C)/N=C\C.S	14.9 ± 0.7	49.8 ± 0.7  (loss of hydrogen sulfide)
C=C/C(O)=N/C.CC(=N)S	0.3 ± 0.7	57.9 ± 0.7
C=C.CC1NN(C)C(=O)S1	2.6 ± 0.7	87.9 ± 0.7  (loss of ethylene)